Computed barriers for different R in [R]C(C=C)OC=N ([3,3] sigmatropic shift) (electronic energies, gas phase; lowest routes found; machine-learned potential, ±0.6 kcal/mol)

R = methoxycarbonyl: C=CC(OC=N)C(=O)OC → COC(=O)/C=C/CNC=O

R,barrier relative to R = H / kcal/mol,reaction energy / kcal/mol
methoxy,-10.7,-13.6
methylthio,-9.9,-16.8
4-methylphenyl,-9.0,-19.0
2-thienyl,-9.0,-20.0
trimethylsilyl,-8.0,-19.5
silyl,-7.9,-20.4
dimethylphosphino,-7.8,-17.3
4-(trifluoromethyl)phenyl,-7.5,-18.5
4-fluorophenyl,-7.4,-18.5
dihydroxyboryl,-7.2,-16.6
aminomethyl,-7.0,-14.9
2-hydroxyethyl,-6.5,-16.0
methyl,-6.4,-15.6
ethyl,-6.1,-15.3
methoxycarbonyl,-5.8,-19.5
acetoxy,-5.7,-13.3
carboxymethyl,-5.7,-15.3
carbamoyl,-5.7,-17.6
cyclopropyl,-5.5,-15.6
isopropyl,-5.2,-15.2
carboxy,-5.2,-19.3
phenyl,-4.8,-19.0
fluoromethyl,-4.8,-15.9
methoxymethyl,-4.7,-15.9
mercapto,-4.7,-15.4
difluoromethyl,-3.9,-16.6
cyanomethyl,-3.5,-14.9
trifluoromethyl,-3.2,-17.6
chloro,-3.2,-15.1
cyclobutyl,-2.9,-16.1
chloromethyl,-2.8,-15.9
formyl,-2.1,-19.9
methylsulfinyl,-1.5,-16.9
fluoro,-0.2,-10.5
H,0.0,-15.9
hydroxymethyl,+2.4,-13.8
(R = H: 44.4 kcal/mol)